Computed reactant, transition state and product (electronic energies, gas phase; from a machine-learned potential, ±0.6 kcal/mol)

N[C@@H](S)O[C@H]1C[C@@]1(N)F → N[C@@]1(F)C[C@@H]1O[C@@H]([NH3+])[S-] ([1,3] hydrogen shift)

Start (Å)
N 2.412 0.732 -1.184
C 1.405 0.698 -0.165
S 1.579 2.143 0.931
O 0.183 0.659 -0.857
C -0.897 0.362 -0.037
C -1.999 -0.430 -0.697
C -1.140 -1.065 0.340
N -1.667 -1.367 1.599
F -0.203 -1.962 -0.148
H 2.351 -0.109 -1.745
H 3.331 0.787 -0.767
H 1.452 -0.159 0.516
H 1.614 3.021 -0.079
H -1.157 1.120 0.691
H -3.022 -0.202 -0.446
H -1.792 -0.719 -1.717
H -2.208 -2.220 1.589
H -0.952 -1.422 2.308

Saddle point (Å), 30.3 kcal/mol above the start
N 2.332 1.171 -1.129
C 1.343 0.709 -0.109
S 1.403 2.141 0.981
O 0.165 0.526 -0.861
C -0.935 0.276 -0.046
C -1.988 -0.623 -0.647
C -1.134 -1.111 0.475
N -1.681 -1.296 1.745
F -0.154 -2.020 0.103
H 1.999 1.003 -2.075
H 3.246 0.758 -0.989
H 1.632 -0.235 0.355
H 2.221 2.276 -0.489
H -1.227 1.101 0.590
H -3.023 -0.405 -0.447
H -1.743 -1.014 -1.623
H -2.172 -2.174 1.827
H -0.988 -1.214 2.476

Product (Å), 18.4 kcal/mol from the start
N 2.351 1.087 -1.111
C 1.378 0.616 -0.020
S 1.473 1.742 1.302
O 0.193 0.565 -0.818
C -0.943 0.351 -0.042
C -2.006 -0.527 -0.660
C -1.192 -1.018 0.490
N -1.748 -1.160 1.759
F -0.231 -1.960 0.141
H 2.285 0.537 -1.968
H 3.287 1.080 -0.719
H 1.679 -0.406 0.216
H 2.088 2.059 -1.277
H -1.232 1.184 0.583
H -3.040 -0.275 -0.488
H -1.755 -0.948 -1.622
H -2.229 -2.039 1.880
H -1.064 -1.023 2.490

Changing bonds at start, saddle and product (Å; atoms numbered as listed): S3-H13 1.34, 1.69, 2.67; N1-H13 2.66, 1.28, 1.02